Calculated reactions, lowest barriers found (electronic energies, gas phase; products apart; closed-shell steps only; ±0.7 kcal/mol)

From C=C(N)CCC(=O)CC=O

| product | barrier (kcal/mol) | reaction energy (kcal/mol) | kind |
|---|---|---|---|
| C=C(N)CC/C(O)=C/C=O | 59 | +5 | [1,3] hydrogen shift |
| C=C(N)CCC(=O)/C=C/O | 61 | +3 | [1,3] hydrogen shift |
| CC(=N)CCC(=O)CC=O | 65 | -5 | [1,3] hydrogen shift |
| N=C1CCC(CC=O)OC1 | 65 | +1 |  |
| C=C=N.CCC(=O)CC=O | 108 | +29 |  |